Calculated reaction energies (gas phase, electronic energies; relative to the pair in contact; products in contact; from a machine-learned potential)

{
 "reactant": "CSC1CO1.[F-]",
 "reactions_kj_mol": [
  {
   "product": "CSC([O-])CF",
   "reaction_energy": -85,
   "error": 2
  },
  {
   "product": "CSC(F)C[O-]",
   "reaction_energy": -22,
   "error": 2
  },
  {
   "product": "CF.[S-]C1CO1",
   "reaction_energy": -6,
   "error": 2,
   "type": "substitution at carbon"
  },
  {
   "product": "C=C([O-])SC.F",
   "reaction_energy": -175,
   "error": 2
  },
  {
   "product": "CS/C=C\\[O-].F",
   "reaction_energy": -146,
   "error": 2
  }
 ]
}

{
 "reactant": "O=CC1CO1.[F-]",
 "reactions_kj_mol": [
  {
   "product": "[O-][C@H](F)[C@H]1CO1",
   "reaction_energy": -7,
   "error": 2,
   "type": "addition"
  },
  {
   "product": "[O-]/C=C/OCF",
   "reaction_energy": -5,
   "error": 2
  },
  {
   "product": "F.O=C/C=C/[O-]",
   "reaction_energy": -201,
   "error": 2
  },
  {
   "product": "C=C([O-])C=O.F",
   "reaction_energy": -136,
   "error": 2
  },
  {
   "product": "F.[CH]O[CH-]C=O",
   "reaction_energy": 143,
   "error": 2
  }
 ]
}

{
 "reactant": "FCC1CO1.[F-]",
 "reactions_kj_mol": [
  {
   "product": "[O-]C(CF)CF",
   "reaction_energy": -26,
   "error": 2
  },
  {
   "product": "F.[O-]C/C=C/F",
   "reaction_energy": 18,
   "error": 2
  },
  {
   "product": "C=C([O-])CF.F",
   "reaction_energy": -121,
   "error": 2
  },
  {
   "product": "F.[O-]/C=C/CF",
   "reaction_energy": -142,
   "error": 2
  },
  {
   "product": "C=COCF.[F-]",
   "reaction_energy": -8,
   "error": 2
  }
 ]
}

{
 "reactant": "Fc1ccc(C2CO2)cc1.[F-]",
 "reactions_kj_mol": [
  {
   "product": "[O-]C(CF)c1ccc(F)cc1",
   "reaction_energy": -31,
   "error": 3
  },
  {
   "product": "[O-]CC(F)c1ccc(F)cc1",
   "reaction_energy": -14,
   "error": 3
  },
  {
   "product": "C=C([O-])c1ccc(F)cc1.F",
   "reaction_energy": -132,
   "error": 3
  },
  {
   "product": "F.[O-]/C=C\\c1ccc(F)cc1",
   "reaction_energy": -146,
   "error": 3
  },
  {
   "product": "FCO[CH-]c1ccc(F)cc1",
   "reaction_energy": 64,
   "error": 3
  }
 ]
}

{
 "reactant": "FC(F)C1CO1.[F-]",
 "reactions_kj_mol": [
  {
   "product": "[O-]C(CF)C(F)F",
   "reaction_energy": -44,
   "error": 2
  },
  {
   "product": "[O-]CC(F)C(F)F",
   "reaction_energy": -20,
   "error": 2
  },
  {
   "product": "F.[O-]CC=C(F)F",
   "reaction_energy": 38,
   "error": 2
  },
  {
   "product": "C=C([O-])C(F)F.F",
   "reaction_energy": -136,
   "error": 2
  },
  {
   "product": "F.[O-]/C=C\\C(F)F",
   "reaction_energy": -155,
   "error": 2
  },
  {
   "product": "[CH2-]OC(F)C(F)F",
   "reaction_energy": 129,
   "error": 2
  }
 ]
}

{
 "reactant": "N#Cc1ccc(C2CO2)cc1.[OH-]",
 "reactions_kj_mol": [
  {
   "product": "N#Cc1ccc([C-]2CO2)cc1.O",
   "reaction_energy": 5,
   "error": 4,
   "type": "hydrogen transfer between molecules"
  },
  {
   "product": "N#Cc1ccc(C([O-])CO)cc1",
   "reaction_energy": -148,
   "error": 4
  },
  {
   "product": "N#Cc1ccc(C2[CH-]O2)cc1.O",
   "reaction_energy": 38,
   "error": 4,
   "type": "hydrogen transfer between molecules"
  },
  {
   "product": "N#Cc1ccc(C(O)C[O-])cc1",
   "reaction_energy": -135,
   "error": 4
  }
 ]
}

{
 "reactant": "FC(F)C1CO1.[OH-]",
 "reactions_kj_mol": [
  {
   "product": "FC(F)[C-]1CO1.O",
   "reaction_energy": 8,
   "error": 2,
   "type": "hydrogen transfer between molecules"
  },
  {
   "product": "F[C-](F)C1CO1.O",
   "reaction_energy": 20,
   "error": 2,
   "type": "hydrogen transfer between molecules"
  },
  {
   "product": "[O-]C(CO)C(F)F",
   "reaction_energy": -175,
   "error": 2
  },
  {
   "product": "FC(F)C1[CH-]O1.O",
   "reaction_energy": 36,
   "error": 2,
   "type": "hydrogen transfer between molecules"
  }
 ]
}

{
 "reactant": "NCC1CO1.[OH-]",
 "reactions_kj_mol": [
  {
   "product": "NCC([O-])CO",
   "reaction_energy": -125,
   "error": 2
  },
  {
   "product": "NCC(O)C[O-]",
   "reaction_energy": -112,
   "error": 2
  },
  {
   "product": "NCC1[CH-]O1.O",
   "reaction_energy": 72,
   "error": 2,
   "type": "hydrogen transfer between molecules"
  },
  {
   "product": "N/C=C/C[O-].O",
   "reaction_energy": -35,
   "error": 2
  },
  {
   "product": "NC[C-]1CO1.O",
   "reaction_energy": 67,
   "error": 2,
   "type": "hydrogen transfer between molecules"
  }
 ]
}